Computed reactions, easiest found (gas phase, electronic energies; products apart, ions in contact; closed-shell steps only; from a machine-learned potential)

Reactions of CCC/C(=C/F)C(C)O
→ C=C.C=C(CF)C(C)O: ΔE 26.9 ± 0.6 kcal/mol, barrier 61.4 ± 0.6 kcal/mol
→ C=C/C(=C\F)CCC.O: ΔE 10.6 ± 0.6 kcal/mol, barrier 70.2 ± 0.6 kcal/mol
→ CCC[C@@]1(CF)O[C@H]1C: ΔE 8.1 ± 0.6 kcal/mol, barrier 75.5 ± 0.6 kcal/mol
→ CC=O.CCC/C=C/F: ΔE 14.5 ± 0.6 kcal/mol, barrier 87.3 ± 0.7 kcal/mol

Reactions of O=C1N=CCO1
→ O=C=NCC=O: ΔE 3.4 ± 0.4 kcal/mol, barrier 46.6 ± 0.4 kcal/mol
→ C=CN1OC1=O: ΔE 64.4 ± 0.4 kcal/mol, barrier 77.7 ± 2.0 kcal/mol
→ O=C1N[C]CO1: ΔE 27.4 ± 0.4 kcal/mol, barrier 80.1 ± 0.4 kcal/mol
→ [C-]#[N+]C(=O)OC: ΔE 25.1 ± 0.4 kcal/mol, barrier 82.7 ± 0.4 kcal/mol
→ C1=NC1.O=C=O: ΔE 26.7 ± 0.4 kcal/mol, barrier 84.4 ± 2.0 kcal/mol
→ Oc1ncco1: ΔE 3.3 ± 0.4 kcal/mol, barrier 106.0 ± 0.5 kcal/mol

Reactions of C/C=C/[SiH](N)F
→ C=C[CH-][SiH]([NH3+])F: ΔE 49.0 ± 0.4 kcal/mol, barrier 71.0 ± 0.4 kcal/mol
→ C=CC.N=[SiH]F: ΔE 57.7 ± 0.4 kcal/mol, barrier 74.5 ± 0.4 kcal/mol
→ CC1=C[Si]1(N)F.[H][H]: ΔE 49.4 ± 0.4 kcal/mol, barrier 86.7 ± 0.4 kcal/mol
→ CC[C@@H]1N[Si@H]1F: ΔE 36.7 ± 0.4 kcal/mol, barrier 88.3 ± 0.4 kcal/mol

Reactions of N=C=C(N)/C=C(\F)Cl
→ N=C1C(N)=CC1(F)Cl: ΔE -19.3 ± 0.6 kcal/mol, barrier 30.9 ± 0.6 kcal/mol
→ N#C/C(N)=C\C(F)Cl: ΔE -32.8 ± 0.6 kcal/mol, barrier 37.0 ± 0.6 kcal/mol
→ N=CC(=N)/C=C(\F)Cl: ΔE -13.8 ± 0.6 kcal/mol, barrier 51.4 ± 0.6 kcal/mol
→ NC1(/C=C(\F)Cl)C=N1: ΔE 11.6 ± 0.6 kcal/mol, barrier 57.7 ± 0.6 kcal/mol
→ Cl.N=C=C(N)C#CF: ΔE 46.9 ± 0.6 kcal/mol, barrier 88.1 ± 0.6 kcal/mol

Reactions of CC#CO/C=C1/O[SiH2]1
→ C1#CO/C=C/O[SiH2]C1: ΔE -4.1 ± 0.6 kcal/mol, barrier 68.3 ± 0.6 kcal/mol

Reactions of CCC1=C(F)C(Br)ON1CN
→ CC/C(=N\CN)C(F)(Br)C=O: ΔE -25.6 ± 0.8 kcal/mol, barrier 39.5 ± 2.1 kcal/mol
→ CC/C(=N/CN)C(F)(Br)C=O: ΔE -23.9 ± 0.8 kcal/mol, barrier 40.9 ± 2.1 kcal/mol
→ C=N.CCC1=NO[C@@H](Br)[C@H]1F: ΔE 13.5 ± 0.8 kcal/mol, barrier 41.9 ± 0.8 kcal/mol
→ C=N.CCC1=NO[C@@H](Br)[C@@H]1F: ΔE 11.1 ± 0.8 kcal/mol, barrier 45.3 ± 0.8 kcal/mol
→ CCC(/N=C/N)=C(\F)C(O)Br: ΔE -40.1 ± 0.8 kcal/mol, barrier 59.4 ± 0.8 kcal/mol

Reactions of N#CCCN[O-]
→ N#C[CH-]CNO: ΔE -4.8 ± 0.4 kcal/mol, barrier 3.6 ± 0.4 kcal/mol
→ N#CCC[N-]O: ΔE 9.3 ± 0.4 kcal/mol, barrier 34.6 ± 0.4 kcal/mol
→ C1CON1.[C-]#N: ΔE 15.6 ± 0.5 kcal/mol, barrier 38.4 ± 0.4 kcal/mol
→ C1NO1.[CH2-]C#N: ΔE 21.8 ± 0.5 kcal/mol, barrier 42.9 ± 0.4 kcal/mol

Reactions of C=C(CC(C)C)ONC
→ C=N.CC(=O)CC(C)C: ΔE -30.9 ± 0.6 kcal/mol, barrier 29.0 ± 0.7 kcal/mol

Reactions of C=C=C(/C=N/C)C[SiH](C)C
→ C=C1/C(=C/[SiH](C)C)C1NC: ΔE 26.0 ± 0.7 kcal/mol, barrier 52.9 ± 0.7 kcal/mol
→ C=C=C1CN(C)[Si](C)(C)C1: ΔE -24.1 ± 0.7 kcal/mol, barrier 61.2 ± 0.9 kcal/mol
→ C=NC1C(C)=C1C[SiH](C)C: ΔE 16.2 ± 0.7 kcal/mol, barrier 64.8 ± 0.7 kcal/mol
→ C=C1C[SiH](C)C/C1=C/NC: ΔE -18.0 ± 0.7 kcal/mol, barrier 68.7 ± 0.8 kcal/mol

Reactions of OC1=CNCNC1
→ C=C(O)C=N.C=N: ΔE 19.7 ± 0.5 kcal/mol, barrier 52.7 ± 0.5 kcal/mol
→ O=C1CNCNC1: ΔE -7.6 ± 0.5 kcal/mol, barrier 62.4 ± 0.5 kcal/mol
→ C=NC/C(O)=C\N: ΔE 12.6 ± 0.5 kcal/mol, barrier 64.5 ± 0.5 kcal/mol
→ C=NCC(O)C=N: ΔE 7.4 ± 0.5 kcal/mol, barrier 70.1 ± 0.5 kcal/mol
→ CNCNC=C=O: ΔE 18.8 ± 0.5 kcal/mol, barrier 95.2 ± 0.5 kcal/mol

Reactions of CC(=S)/C(C)=C/SCN
→ C=N.CC(=S)C(C)C=S: ΔE 28.6 ± 0.6 kcal/mol, barrier 41.6 ± 0.6 kcal/mol

Reactions of CC(=C=N)OC(C)(O)Br
→ Br.CC(=O)OC(C)=C=N: ΔE -1.5 ± 0.7 kcal/mol, barrier 15.0 ± 0.7 kcal/mol
→ CC(=O)OC(C)C(=N)Br: ΔE -39.8 ± 0.6 kcal/mol, barrier 22.3 ± 0.7 kcal/mol
→ CC(=O)Br.CC(=O)C=N: ΔE -18.8 ± 0.6 kcal/mol, barrier 36.5 ± 0.6 kcal/mol
→ C[C@](O)(Br)O[C@]1(C)C=N1: ΔE 8.7 ± 0.6 kcal/mol, barrier 63.9 ± 0.6 kcal/mol